Calculated relative energies of isomers, kcal/mol (electronic energies, gas phase; best shapes found)

| isomer | energy |
|---|---|
| C=NC(C#CCN)C(=O)O | 0.0 |
| NCC#CC1=NCOC1O | 2.3 ± 0.7 |
| NCC=C=C=NCOC=O | 10.3 ± 0.7 |
| NC=C=C=C1NCOC1O | 15.0 ± 0.7 |
| NCC#C/C(C=O)=N/CO | 17.1 ± 0.7 |
| NCC#C[C@]12NCO[C@H]1O2 | 25.2 ± 0.7 |

| isomer | energy |
|---|---|
| CC[C@]1(C#N)OC=N[C@@H]1C | 0.0 |
| C[C@H]1N=CCC[C@@]1(O)C#N | 0.6 ± 0.7 |
| C[C@H]1NC=CC[C@@]1(O)C#N | 0.9 ± 0.7 |
| C[C@H]1N[C@H]2CC[C@]1(C#N)O2 | 1.3 ± 0.7 |

| isomer | energy |
|---|---|
| C=C/C(C=N)=N/C | 0.0 |
| CN=C=C/C=C/N | 3.8 ± 0.5 |
| C/N=C1/C=CC1N | 7.5 ± 0.5 |
| C/N=C1/C[C@H]2N[C@@H]12 | 21.3 ± 0.5 |
| CNC1=C[C@H]2N[C@@H]12 | 36.6 ± 0.5 |

| isomer | energy |
|---|---|
| O=C=C1C(=O)C(Cl)N=C1F | 0.0 |
| O=C(Cl)C1=C(F)N=CC1=O | 6.3 ± 0.7 |
| [C-]#[N+]/C(F)=C(\C=O)C(=O)Cl | 31.7 ± 0.7 |
| O=C=C/N=C(/F)C(Cl)=C=O | 37.3 ± 0.7 |
| O=C1C=NC2(F)OC(Cl)=C12 | 44.5 ± 0.7 |
| O=C(Cl)C1=C(F)N[C]C1=O | 45.9 ± 0.7 |
| O=C(Cl)C1=C(F)N=C=C1O | 65.8 ± 2.1 |
| O=C1C2=C(Cl)OC1N=C2F | 73.5 ± 0.7 |

| isomer | energy |
|---|---|
| CC(C#N)N=C=O | 0.0 |
| CC(=C=N)N=C=O | 24.2 ± 0.5 |
| CC1(C#N)NC1=O | 32.9 ± 0.5 |
| CC1(C#N)N=C1O | 39.3 ± 0.5 |

| isomer | energy |
|---|---|
| C[C@@]12CNCC[C@H]1BOC2 | 0.0 |
| C[C@H]1NC[C@@]2(C)COB[C@H]12 | 8.5 ± 0.7 |
| C=C[C@H]1BOC[C@]1(C)CN | 11.0 ± 0.7 |